[R]C1=CC(=O)NC1=O with methanethiol (addition): calculated barriers against R (gas phase, electronic energies; relative to separate molecules; lowest routes found; machine-learned potential)

R = allyl: C=CCC1=CC(=O)NC1=O.CS → C=CCC1(SC)CC(=O)NC1=O

barrier, reaction energy (kJ/mol)
- vinyl  153 ± 9  -84 ± 3
- formyl  161 ± 9  -106 ± 3
- methylthio  174 ± 3  -85 ± 3
- dimethylphosphino  181 ± 4  -92 ± 4
- fluoro  181 ± 3  -114 ± 3
- isopropyl  192 ± 4  -94 ± 4
- chloromethyl  193 ± 3  -99 ± 3
- ethyl  195 ± 3  -83 ± 3
- allyl  195 ± 4  -95 ± 4